Substituent effects on [R]CC(C)([O-])O (loss of methane), computed (gas phase, no zero-point energy; products in contact; lowest routes found; from a machine-learned potential)

R = propargyl: C#CCCC(C)([O-])O → C.C#CCCC(=O)[O-]

barrier, reaction energy (eV)
- phenoxy  1.91 ± 0.02  -0.95 ± 0.02
- dimethylphosphino  1.80 ± 0.03  -1.04 ± 0.02
- chloromethyl  1.77 ± 0.02  -1.04 ± 0.02
- vinyl  1.67 ± 0.01  -1.04 ± 0.01
- propargyl  1.65 ± 0.01  -1.00 ± 0.01
- chloro  1.90 ± 0.02  -0.95 ± 0.02
- cyanomethyl  1.84 ± 0.02  -0.97 ± 0.02
- acetoxy  1.79 ± 0.02  -0.97 ± 0.02
- trifluoromethoxy  1.90 ± 0.03  -0.95 ± 0.03